Lowest calculated barriers found (gas phase, electronic energies; products apart; machine-learned potential)

CCOC[C@@H]1O[C@@H]1Cl
  CCOCC(Cl)C=O   ΔE = -20.1 ± 0.6 kcal/mol, barrier 45.0 ± 0.6 kcal/mol
  CCOC(Cl)CC=O   ΔE = -27.0 ± 0.6 kcal/mol, barrier 56.0 ± 0.6 kcal/mol
  CCOC/C=[O+]\[CH-]Cl   ΔE = 47.5 ± 0.6 kcal/mol, barrier 58.7 ± 2.1 kcal/mol
  CCOCC(=O)CCl   ΔE = -23.0 ± 0.6 kcal/mol, barrier 60.5 ± 2.1 kcal/mol
  CCO/C=C\C(O)Cl   ΔE = -17.5 ± 0.6 kcal/mol, barrier 61.5 ± 0.6 kcal/mol
  CCOCCC(=O)Cl   ΔE = -33.5 ± 0.6 kcal/mol, barrier 62.9 ± 2.1 kcal/mol
  C=C1OC1Cl.CCO   ΔE = 24.2 ± 0.6 kcal/mol, barrier 76.7 ± 0.6 kcal/mol